Computed reactions and barriers (gas phase, electronic energies; products apart; machine-learned potential)

C[C@@H]1[C@H]2C[C@H]2[C:2]([Si@H](C#N)[SH:3])=[CH:1]1 → C[C@@H]1[C@H]2C[C@H]2[C@:2]2([Si@H](C#N)[S:3]2)[CH2:1]1 (rearrangement): broken S3–H4; formed C1–H4, C2–S3; barrier 49.0 ± 0.8 kcal/mol; energy change 10.3 ± 0.8 kcal/mol

C[C@@H:1]1[CH:2]=C([Si@H](S)C#N)[C@H:3]2C[C@@H:4]12 → C[C:1]1=[CH:4]C[CH:3]=C([SiH](S)C#N)[CH2:2]1 (rearrangement): broken C1–H5, C3–C4; formed C2–H5; barrier 52.2 ± 0.8 kcal/mol; energy change -12.1 ± 0.8 kcal/mol

C[C@H:1]1C=C([Si@@H](S)C#N)[C@@H:2]2C[C@H:3]12 → C[C:1]1=CC([SiH](S)C#N)=[CH:2]C[CH2:3]1 (rearrangement): broken C1–H4, C2–C3; formed C3–H4; barrier 53.0 ± 0.8 kcal/mol; energy change -12.9 ± 0.8 kcal/mol

C[C@H:1]1C=C([Si@@H](S)C#N)[C@@H:2]2[CH2:3][C@H:4]12 → C/[CH:1]=C/C([SiH](S)C#N)=[CH:2]\[CH:4]=[CH2:3] (rearrangement): broken C1–C4, C2–C3; barrier 56.8 ± 2.1 kcal/mol; energy change 8.8 ± 0.8 kcal/mol

C[C@H]1[CH:1]=C([Si@@H](S)C#N)[C@@H:2]2[CH2:3][C@H:4]12 → C[C@H]1[CH2:1]C([Si@@H](S)C#N)=[CH:2][CH:3]=[CH:4]1 (rearrangement): broken C2–C4, C3–H5; formed C1–H5; barrier 66.5 ± 0.8 kcal/mol; energy change -11.3 ± 0.8 kcal/mol

O=S(CC[C:3](O)=[O:4])(=[O:1])[OH:2] → O=S1(=[O:2])CC[C:3](O)([OH:4])[O:1]1 (rearrangement): broken O2–H5; formed O1–C3, O4–H5; barrier 22.9 ± 0.6 kcal/mol; energy change 13.0 ± 0.6 kcal/mol

O=S(=O)(CC[C:2](=O)[OH:3])[OH:1] → O=S1(=O)CC[C:2](=O)[O:1]1.[OH2:3] (loss of water): broken O1–H4, C2–O3; formed O1–C2, O3–H4; barrier 44.0 ± 0.6 kcal/mol; energy change 19.4 ± 0.6 kcal/mol

O=S(O)([CH2:1]C[C:3](O)=[O:4])=[O:2] → O=S1(O)=[CH:1]C[C:3](O)([OH:4])[O:2]1 (rearrangement): broken C1–H5; formed O2–C3, O4–H5; barrier 69.0 ± 0.6 kcal/mol; energy change 63.5 ± 0.6 kcal/mol

O=C(O)C[CH2:1]S(=O)(O)=[O:2] → O=C(O)C[CH:1]=S(=O)(O)[OH:2] ([1,3] hydrogen shift): broken C1–H3; formed O2–H3; barrier 73.1 ± 0.6 kcal/mol; energy change 48.7 ± 0.6 kcal/mol